Computed reactions and their energies (gas phase, no zero-point energy; products apart)

# NCC#CC1=CNCOC1=O

| product | reaction energy (kJ/mol) |
|---|---|
| C=N/C=C(/C#CCN)C(=O)O | 39 ± 3 |
| NCC#CC(=C=O)CNC=O | 43 ± 3 |
| O=C1OCNC=C1/C=C1\CN1 | 26 ± 3 |

# CC1CC=CN(C)O1

| product | reaction energy (kJ/mol) |
|---|---|
| C=C/C=N/C.CC=O | -38 ± 2 |
| C=N/C=C\CC(C)O | -94 ± 2 |

# FC1=N[O+]2C[BH-]1C1=C(C1)P2

| product | reaction energy (kJ/mol) |
|---|---|
| C=C1C#[PH][O+]2C[BH-]1C(F)=N2 | 74 ± 9 |
| C=C1CC12BC(F)=NOP2 | -178 ± 3 |
| FC12N[O+]3C[BH-]1C21CC1=P3 | 56 ± 3 |
| C=C1C=P[O+]2C[BH-]1C(F)=N2 | -162 ± 3 |
| F/C=N/[BH-]1C[O+]=[PH]=C2C=C12 | -226 ± 3 |